Computed reactions, easiest found (gas phase, no zero-point energy; products apart; closed-shell steps only; ±0.6 kcal/mol)

# CCOOC(=O)OCl

| product | barrier (kcal/mol) | reaction energy (kcal/mol) | kind |
|---|---|---|---|
| CC=O.O=C(O)OCl | 32 | -57 | loss of acetaldehyde |
| COCOC(=O)OCl | 48 | -52 |  |
| C1CO1.O=C(O)OCl | 52 | -30 |  |

* * *

# CC(N)(C#N)CF

| product | barrier (kcal/mol) | reaction energy (kcal/mol) | kind |
|---|---|---|---|
| C=C(C#N)CF.N | 72 | 18 | loss of ammonia |
| CCC(=N)C#N.F | 82 | 8 | loss of hydrogen fluoride |
| CC(=N)C#N.CF | 112 | 22 | loss of fluoromethane |

* * *

# C=C(C)C(C)(N)C#N

| product | barrier (kcal/mol) | reaction energy (kcal/mol) | kind |
|---|---|---|---|
| C=C(C)C(C)=N.[C-]#[NH+] | 47 | 34 |  |
| C=C(C)C(=C)C#N.N | 74 | 12 | loss of ammonia |
| CC1(C)NC1(C)C#N | 75 | 6 |  |
| C#CC.CC(N)=C=N | 82 | 65 |  |
| C=C=C.CC(N)=C=N | 84 | 66 |  |

* * *

# CC#C/C(CNC)=C(/C)C=O

| product | barrier (kcal/mol) | reaction energy (kcal/mol) | kind |
|---|---|---|---|
| CC#C/C(=C\C)CNC.[C-]#[O+] | 80 | 4 | loss of carbon monoxide |

* * *

# OC1=NS[C@H](F)[C@@H](Cl)C1

| product | barrier (kcal/mol) | reaction energy (kcal/mol) | kind |
|---|---|---|---|
| O=C1C[C@H](Cl)[C@@H](F)SN1 | 38 | -7 | [1,3] hydrogen shift |
| OC1=NS[C@@H]([C@H](F)Cl)C1 | 46 | -3 |  |
| F.OC1=NSC=C(Cl)C1 | 55 | 5 | loss of hydrogen fluoride |
| Cl.OC1=NSC(F)=CC1 | 67 | 15 | loss of hydrogen chloride |

* * *

# C=CCC(N)(C#N)c1ccc(N)cc1

| product | barrier (kcal/mol) | reaction energy (kcal/mol) | kind |
|---|---|---|---|
| N#C[C@]1(N)C[C@@H]2C[C@H]3C=C(N)[C@@H]2C=C31 | 76 | 58 |  |
| C=CC.N#CC(=N)c1ccc(N)cc1 | 101 | 16 | loss of propene |